Loss of acetylene: 6 computed examples (gas phase, electronic energies; products apart; closed-shell steps only; machine-learned potential)

reaction energy, barrier in kcal/mol
C=CC/C(=C/CC)CC → C#C.CC/C=C(/C)CC: 37.5 ± 0.4, 117.3 ± 0.4
C=CO/C(=C/C)C(N)OC → C#C.CCC(=O)C(N)OC: 19.0 ± 0.7, 61.6 ± 0.7
C=COC(C)(N)COC → C#C.COCC(C)(N)O: 29.3 ± 0.6, 79.4 ± 0.6
C=CCC(C)CF → C#C.CC(C)CF: 37.3 ± 0.5, 115.3 ± 0.5
C#CC(C)(O)/C(Cl)=C(/C)OC → C#C.CO/C(C)=C(/Cl)C(C)=O: 11.1 ± 0.8, 72.6 ± 0.8
C#CC(N)(F)C#COC → C#C.COC#CC(=N)F: 12.6 ± 0.6, 74.7 ± 0.7